Calculated reactions, lowest barriers found (gas phase, electronic energies; machine-learned potential, ±0.5 kcal/mol)

reaction, barrier, reaction energy (kcal/mol)
ClC1CC2=C1OC2>>C=C1CC(Cl)C1=O  13.8  -69.6
ClC1CC2=C1OC2>>C=C1CO/C1=C\Cl  24.1  -50.4